Loss of methanol: 6 computed examples (gas phase, electronic energies; closed-shell steps only; from a machine-learned potential, ±3 kJ/mol)

(barrier; kJ/mol)
COC(O)C(O)=S | CO.O=CC(O)=S | 181
CO[C@@H](CO)[C@@H](C)N | C/C(N)=C/CO.CO | 297
COC/C(=C/N)[S+]1[BH2-]S1 | C=C(C=N)[S+]1[BH2-]S1.CO | 326
CSC(F)(F)C(C)(S)CO | CO.CSC(F)(F)C(C)=S | 345
CO[C@@](F)(S)[C@](C)(Br)OC | C=C(Br)C(F)(S)OC.CO | 352
CC[Si](C)(C)CO | C=[Si](C)CC.CO | 383